Lowest calculated barriers found (gas phase, electronic energies; products apart; from a machine-learned potential)

Reactions of C#CC1CCBCN1N
1. C#CC1CC[BH-]=CN1[NH3+]; Ea = 51 ± 1 kcal/mol; ΔE +40 ± 1 kcal/mol
2. C#CC1CCBC=N1.N; Ea = 52 ± 1 kcal/mol; ΔE -5 ± 1 kcal/mol
3. N[N+]12CBC3C[C-]1C2C3; Ea = 64 ± 2 kcal/mol; ΔE +27 ± 1 kcal/mol
4. C#CC1=NCBCC1.N; Ea = 72 ± 1 kcal/mol; ΔE -11 ± 1 kcal/mol

Reactions of NNC/C(=C\F)N=O
1. NNCC1=NOC1F; Ea = 31 ± 1 kcal/mol; ΔE -3 ± 1 kcal/mol
2. [NH2+]=NC/C(CF)=N\[O-]; Ea = 57 ± 2 kcal/mol; ΔE +16 ± 2 kcal/mol
3. C=C(CF)N=O.N=N; Ea = 58 ± 1 kcal/mol; ΔE +18 ± 2 kcal/mol